Substitution at oxygen, calculated reaction energy (gas phase, electronic energies; reactants and products apart; closed-shell steps only; ±0.6 kcal/mol)

reaction energy in kcal/mol
C=[N+](C)[O-].CP(C)/C=C\C=O → C=NC.CP(C)(=O)/C=C\C=O: -64.8
C#[N+][O-].CP(C)/C=C\C=O → C#N.CP(C)(=O)/C=C\C=O: -83.9
O=C/C=C/[N+](=O)[O-].P → O=C/C=C/N=O.O=[PH3]: -21.7
C#[N+][O-].CS(=O)CN → C#N.CS(=O)(=O)CN: -63.6
C#[N+][O-].CSCN → C#N.CS(=O)CN: -37.1
CN(C)C.O=C/C=C/[N+](=O)[O-] → C[N+](C)(C)[O-].O=C/C=C/N=O: 34.6
C#[N+][O-].NCC(F)F → C#N.[O-][NH2+]CC(F)F: 5.6
C=[N+](C)[O-].CCN → C=NC.CC[NH2+][O-]: 21.6
C=[N+](C)[O-].NCC1CC1 → C=NC.[O-][NH2+]CC1CC1: 21.7
NC[N+](=O)[O-].S → NCN=O.O=[SH2]: 32.0
C#[N+][O-].NCC(=O)O → C#N.NCC(=O)[OH+][O-]: 76.2
CS(=O)(=O)CN.P → CS(=O)CN.O=[PH3]: 0.3